Isomers, calculated energies in kcal/mol (gas phase, electronic energies; best shapes found; from a machine-learned potential, ±0.6 kcal/mol)

C[C@H]1C[C@H](C=N)C=N1  0.0
C=C(C=N)C/N=C\C  17.8
C=CN1CC1(C)C=N  31.6
C/C=N\C=C1\CC1N  41.4

Cl[C@@]12N[Si@H]3C[C@]14C[C@@]24C3  0.0
C#CC1(Cl)N[SiH2]CC1=C  4.7
C#CC[SiH2]NC(Cl)=C=C  32.5
C=C1C[SiH]2C[C-]3[NH+]2C13Cl  43.7